Loss of acetic acid, calculated (electronic energies, gas phase; products apart; closed-shell steps only; ±0.7 kcal/mol)

(barrier, reaction energy; kcal/mol)
- CC(=O)O[C@H]1C[C@@H]1/C=C\Br → Br/C=C\C1=CC1.CC(=O)O: 60.9, +35.6
- CC(=O)O[C@H]1C[C@@H]1/C=C/C#N → CC(=O)O.N#C/C=C/C1=CC1: 59.1, +34.2
- C#C/C=C\[C@H]1C[C@@H]1OC(C)=O → C#C/C=C\C1=CC1.CC(=O)O: 60.1, +35.3
- CC(=O)O[C@H]1C[C@@H]1/C=C/C#N → CC(=O)O.N#C/C=C/C1C=C1: 62.0, +37.0